Calculated reactions (gas phase, electronic energies; relative to separate molecules; closed-shell steps only; machine-learned potential)

Reactions of CC(C)[C+]1CCCC1

| product | barrier (kcal/mol) | kind |
|---|---|---|
| C[CH+]CC1CCCC1 | 22.6 ± 0.3 |  |
| CC(C)C1C[CH+]CC1 | 35.4 ± 0.3 | hydrogen shift |

---

Reactions of CC(=N)C#CC(C)N

| product | barrier (kcal/mol) | kind |
|---|---|---|
| C=C(N)C#CC(C)N | 68.2 ± 0.6 | [1,3] hydrogen shift |
| C#CC(C)=N.CC=N | 69.6 ± 0.6 |  |
| CC(N)=C=C1CC1N | 73.4 ± 0.6 |  |
| CC(=N)/C=C1/NC1C | 91.1 ± 0.6 |  |
| C#CC(C)N.CC#N | 93.4 ± 0.6 |  |

---

Reactions of BCCC(C)C.OC1C=NC1

| product | barrier (kcal/mol) | kind |
|---|---|---|
| C=[N+]([BH2-]CCC(C)C)/C=C/O | 25.8 ± 0.8 |  |

---

Reactions of C[C@H]1[C@@H]([C@@H](C)Br)C[C@@H]1C

| product | barrier (kcal/mol) | kind |
|---|---|---|
| Br.C/C=C1\C[C@H](C)[C@H]1C | 51.7 ± 0.7 | loss of hydrogen bromide |
| C=C[C@H](CCC)[C@@H](C)Br | 99.9 ± 0.6 |  |
| CCC(C)C/C=C(\C)Br | 103.2 ± 0.7 |  |

---

Reactions of C=C(BC)CC.CO[C@H]1S[C@H]1N

| product | barrier (kcal/mol) | kind |
|---|---|---|
| CB[C@@]1(CC)CS[C@@H](N)[C@@H]1OC | 41.9 ± 0.9 |  |
| CB[C@@H](CC)CN[C@@H]1S[C@@H]1OC | 42.3 ± 0.8 | addition |
| CB[C@@](C)(CC)CO[C@H]1S[C@H]1N | 55.6 ± 0.9 | addition |
| CB[C@](C)(CC)[C@]1(OC)S[C@H]1N | 70.1 ± 0.8 | addition |

---

Reactions of C=N/N=C(\C)C(C)(C)C(C)C

| product | barrier (kcal/mol) | kind |
|---|---|---|
| C=C(/N=N\C)C(C)(C)C(C)C | 53.7 ± 0.8 | [1,5] hydrogen shift |
| C/N=N/[C@]1(C)C[C@]1(C)C(C)C | 94.1 ± 0.8 |  |

---

Reactions of C[C@H]([SiH3])[C@@H](N)CO

| product | barrier (kcal/mol) | kind |
|---|---|---|
| C[C@@H]1[SiH2]OC[C@@H]1N.[H][H] | 44.5 ± 0.5 | loss of hydrogen |
| C/C=C/CO.N[SiH3] | 49.8 ± 0.5 |  |
| CCC(N)CO[SiH3] | 63.3 ± 0.5 |  |
| C=C(N)C(C)[SiH3].O | 75.4 ± 0.5 | loss of water |
| CC([SiH3])/C=C\O.N | 76.5 ± 0.5 | loss of ammonia |
| C[C@H](N)[C@H](C)[SiH2]O | 80.4 ± 0.5 |  |
| C=O.CC([SiH3])CN | 100.8 ± 0.5 | loss of formaldehyde |
| CC[SiH3].N=CCO | 101.4 ± 0.5 |  |
| C[C@@H](N)[C@H]([SiH3])CO | 111.3 ± 0.5 |  |

---

Reactions of CCO/C(CC)=C(/C)[SiH3]

| product | barrier (kcal/mol) | kind |
|---|---|---|
| C=C.CCC(=O)C(C)[SiH3] | 44.6 ± 0.6 | loss of ethylene |
| C=C.CC/C(O)=C(\C)[SiH3] | 67.4 ± 0.6 | loss of ethylene |
| CC=C=C(C)[SiH3].CCO | 81.3 ± 0.6 | loss of ethanol |

---

Reactions of CCSC1(C)NC=C1C

| product | barrier (kcal/mol) | kind |
|---|---|---|
| CCS/C(C)=C(\C)C=N | 29.1 ± 0.6 | ring opening |
| CC1=C(C)NC1.CC=S | 49.1 ± 0.6 |  |
| CC1=CN=C1C.CCS | 58.1 ± 0.7 |  |

---

Reactions of C/N=C/N=C(\C)NC

| product | barrier (kcal/mol) | kind |
|---|---|---|
| CNC1(C)N=CN1C | 28.8 ± 0.6 | ring closure (ring of 4) |
| C=C(/N=C\NC)NC | 28.9 ± 0.6 | [1,5] hydrogen shift |
| C/N=C/N/C(C)=N/C | 41.2 ± 0.6 | [1,3] hydrogen shift |
| C.CN=C=N/C=N/C | 94.3 ± 0.6 | loss of methane |

---

Reactions of CC[C@H]1OC[Si@@](C)(N)C1(C)C

| product | barrier (kcal/mol) | kind |
|---|---|---|
| C.CCC1OC[Si](=N)C1(C)C | 81.3 ± 0.8 | loss of methane |
| C=[Si](N)COC(CC)C(C)C | 84.9 ± 0.8 |  |
| C=C.CC1(C)COC[Si]1(C)N | 91.9 ± 2.1 | loss of ethylene |
| C/C=C/OC[Si](C)(N)C(C)C | 100.9 ± 0.8 |  |

---

Reactions of C[C-]1[S+]2NC12C=O.SCOC1=CC1

| product | barrier (kcal/mol) | kind |
|---|---|---|
| CC1=C(COC2(OCS)C=C2)NS1 | 36.9 ± 0.9 |  |
| CC1SN/C1=C/OSCOC1=CC1 | 40.3 ± 2.2 |  |
| C[C@]1([C@H](S)OC2=CC2)SN/C1=C/O | 52.3 ± 0.9 |  |